Easiest reactions found, calculated (gas phase, no zero-point energy; reactants and products apart; from a machine-learned potential)

O=CCC#CCP
- C=C=C(P)CC=O: Ea = 2.38 ± 0.02 eV, reaction energy -0.02 ± 0.02 eV  ([1,3] shift of a group)
- PCc1ccco1: Ea = 2.50 ± 0.02 eV, reaction energy -1.45 ± 0.02 eV
- O=CC/C=C1\CP1: Ea = 2.64 ± 0.09 eV, reaction energy -0.27 ± 0.02 eV
- PCC1=C=CCO1: Ea = 2.74 ± 0.02 eV, reaction energy 1.31 ± 0.02 eV
- O/C=C/C#CCP: Ea = 2.81 ± 0.02 eV, reaction energy 0.18 ± 0.02 eV  ([1,3] hydrogen shift)
CCCC(C)(O)C(=N)Br
- Br.CCCC(C)(O)C#N: Ea = 1.68 ± 0.03 eV, reaction energy 0.42 ± 0.03 eV  (loss of hydrogen bromide)
- Br.CCCC(C)=O.[C-]#[NH+]: Ea = 1.94 ± 0.03 eV, reaction energy 1.60 ± 0.03 eV
- CCC[C@]1(C)O[C@@]1(N)Br: Ea = 2.11 ± 0.03 eV, reaction energy 0.72 ± 0.03 eV
- Br.CCCC(=O)C(C)=N: Ea = 2.70 ± 0.03 eV, reaction energy 0.43 ± 0.03 eV  (loss of hydrogen bromide)
- C=C(CCC)C(=N)Br.O: Ea = 3.12 ± 0.03 eV, reaction energy 0.63 ± 0.03 eV  (loss of water)
- CC(=O)C(=N)Br.CCC: Ea = 3.99 ± 0.03 eV, reaction energy 0.65 ± 0.03 eV
C1#[PH]CC=C1.CCOC#CBr
- CCC1(OC#CBr)C=CCP1: Ea = 1.58 ± 0.03 eV, reaction energy -3.34 ± 0.04 eV